Calculated relative energies of isomers, kcal/mol (gas phase, electronic energies; best shapes found; machine-learned potential, ±0.6 kcal/mol)

isomer,energy
CCC(C)(N)CC(=O)S,0.0
CCC(C)(N)CC(O)=S,0.3
C[C@@]1(N)CC[C@](O)(S)C1,2.6
CCC(C)(N)/C=C(\O)S,12.1

---

isomer,energy
CCOC1(C)OCN=C1NC,0.0
CCOC1(C)OCN(C)C1=N,5.6
CCOC1(C)OCN/C1=N/C,11.5
CCOC(C)OCN=C=NC,27.0

---

isomer,energy
CN1CCNC1CP(C)C,0.0
CN(/C=C/P(C)C)CCN,6.7
[CH2-]/[N+](=C\CP(C)C)CCN,38.2

---

isomer,energy
O=CC(=S)C#CCl,0.0
O=C1SC1C#CCl,1.2
S=C1OC1C#CCl,19.5

---

isomer,energy
CC=C=N/C=C\C(C)C,0.0
C=CC1=NC1CC(C)C,8.4
C/C=C1N=C/1CC(C)C,15.2
CC(C)CC/C=C1C=N\1,25.8
C=C=C1NC1CC(C)C,28.5

---

isomer,energy
CN(/C=C/S(C)=O)CC#N,0.0
C=C=NC(/C=N/C)S(C)=O,22.1
C[S+](O)[CH-]C1CN1CC#N,36.6